Loss of isocyanic acid, calculated (gas phase, no zero-point energy; products apart; closed-shell steps only; machine-learned potential, ±3 kJ/mol)

barrier, reaction energy in kJ/mol
- C=CCCC(=O)OC(C)CC(N)=O → C=CCCC(=O)OC(C)C.N=C=O: 367, 68
- C=C(C=S)C(N)=O → C=C=CS.N=C=O: 256, 142
- CO/C(Br)=C(\Cl)CC(N)=O → CO/C(Br)=C(/C)Cl.N=C=O: 354, 62
- CC(=O)OC(C)CC(N)=O → CC(=O)OC(C)C.N=C=O: 364, 66